Isomers, calculated energies in kcal/mol (electronic energies, gas phase; best shapes found; machine-learned potential, ±0.6 kcal/mol)

O=c1cc(F)[nH]c(=O)[nH]1 < O=C1CC(F)=NC(=O)N1 < O=c1nc(O)cc(F)[nH]1 < O=C1C=C(F)N=C([O-])[NH2+]1
0.0, 7.8, 10.7, 38.0

---

CCC(O)(CCl)N(C)C=S < CC[C@]1(CCl)O[C@H](S)N1C < CCC1(CCl)OC([S-])[NH+]1C
0.0, 23.0, 36.6

---

N=C/C=C1/OCCS1 < N=CC#CSCCO < N=CC1[C]SCCO1
0.0, 31.4, 49.9

---

CC1=C(C)C(C)NC=N1 < CC1=NCNC(C)=C1C < C=C1NCNC(C)=C1C < CC1=NCN2[C@H](C)[C@@]12C
0.0, 2.1, 9.0, 16.5